Isomers, calculated energies in kcal/mol (gas phase, electronic energies; best shapes found; from a machine-learned potential, ±0.7 kcal/mol)

CC/N=C(\C#CP)C(C)O < C/C=N/C(=C=CP)C(C)O < CC/N=C(\C1=[PH]=C1)C(C)O < C=NC(=C=C(C)P)C(C)O < CC(O)C(=C=CP)N1CC1
0.0, 4.6, 5.7, 8.1, 25.1

---

CC[C@]1(C)C[C@H](C)C(=O)S1 < CCCC1(C)CCC(=O)S1 < C[C@H]1C[C@](C)(S)CCC1=O < C[C@H]1C[C@@]2(C)CC[C@]1(O)S2 < C[C@H]1C[C@](C)(S)CC=C1O < CCC(C)(S)CC(C)=C=O < C=C[C@@](C)(S)C[C@H](C)C=O
0.0, 1.3, 5.6, 7.6, 16.1, 34.2, 37.4

---

[S-]C1=CP(Cl)N[NH2+]1 < NNP(Cl)C=C=S < NNP(Cl)C#CS < NN/P=C\C(=S)Cl < N=[NH+]P(Cl)/C=C/[S-]
0.0, 0.5, 14.3, 16.6, 39.9

---

O=CC[SiH2]C(=O)F < O=C(F)OCC=[SiH2] < FC1([SiH3])OC=CO1 < F[C@]12OC[C@H](O1)[SiH2]2 < O=CCOC(F)=[SiH2]
0.0, 28.2, 30.7, 42.7, 64.0